Reactions found by calculation (gas phase, electronic energies; reactants and products apart; closed-shell steps only; machine-learned potential)

reactant: CSS[C:2](C)=[S:3].FC1CS[NH:1]C1
product: CSS[C@H:2](C)[S:3][N:1]1C[C@@H](F)CS1
bonds: broken N1–H4; formed N1–S3, H4–C2
barrier: 209 ± 4 kJ/mol
reaction energy: -18 ± 4 kJ/mol

reactant: CS[S:2][C:3](C)=S.F[CH:1]1CNSC1
product: CS[SH:2].C[C:3](=S)[C:1]1(F)CNSC1
bonds: broken C1–H4, S2–C3; formed C1–C3, H4–S2
barrier: 310 ± 4 kJ/mol
reaction energy: +16 ± 4 kJ/mol

* * *

reactant: C=[N:1]/C(=C(\F)CC(C)(F)Cl)[SH:2]
product: C=[NH+:1]/C(=C(\F)CC(C)(F)Cl)[S-:2]
bonds: broken S2–H3; formed N1–H3
barrier: 127 ± 3 kJ/mol
reaction energy: +66 ± 3 kJ/mol

reactant: CC(F)(Cl)C/[C:3](F)=C(/N=[CH2:1])[SH:2]
product: C[C@](F)(Cl)C[C@:3]1(F)/C(=N/[CH3:1])[S:2]1
bonds: broken S2–H4; formed C1–H4, S2–C3
barrier: 192 ± 9 kJ/mol
reaction energy: +2 ± 3 kJ/mol

reactant: C=N/C(S)=C(\F)C[C:1](F)([CH3:2])[Cl:3]
product: C=N/C(S)=C(\F)C[C:1](F)=[CH2:2].[ClH:3]
bonds: broken C1–Cl3, C2–H4; formed Cl3–H4
barrier: 235 ± 3 kJ/mol
reaction energy: +93 ± 3 kJ/mol

reactant: C=N/C([SH:1])=[C:2](\F)CC(C)(F)Cl
product: C=NC(=[S:1])[C@H:2](F)C[C@@](C)(F)Cl
bonds: broken S1–H3; formed C2–H3
barrier: 243 ± 3 kJ/mol
reaction energy: -26 ± 3 kJ/mol

reactant: C=N/C(S)=C(\F)[CH2:1][C:2](C)(Cl)[F:3]
product: C=N/C(S)=C(F)/[CH:1]=[C:2](\C)Cl.[FH:3]
bonds: broken C1–H4, C2–F3; formed F3–H4
barrier: 273 ± 3 kJ/mol
reaction energy: +62 ± 3 kJ/mol

* * *

reactant: CN[C:1]1(C)[CH2:2][C:3](=O)[O:4]1
product: CN[C:1](C)=[CH2:2].O=[C:3]=[O:4]
bonds: broken C1–O4, C2–C3
barrier: 59 ± 2 kJ/mol
reaction energy: -40 ± 2 kJ/mol

* * *

reactant: O=C1OCC[S:3][CH:2]1[NH2:1]
product: O=C(OCC[SH:3])[CH:2]=[NH:1]
bonds: broken N1–H4, C2–S3; formed S3–H4
barrier: 199 ± 2 kJ/mol
reaction energy: +38 ± 2 kJ/mol

reactant: NC1S[CH2:1][CH2:2][O:3]C1=[O:4]
product: NC(S[CH:1]=[CH2:2])C(=[O:3])[OH:4]
bonds: broken C1–H5, C2–O3; formed O4–H5
barrier: 255 ± 2 kJ/mol
reaction energy: +14 ± 2 kJ/mol

reactant: O=[C:4]1[CH:2]([NH2:1])SCC[O:3]1
product: C(C[OH:3])S[CH:2]=[NH:1].[O+]#[C-:4]
bonds: broken N1–H5, C2–C4, O3–C4; formed O3–H5
barrier: 298 ± 2 kJ/mol
reaction energy: +89 ± 3 kJ/mol

reactant: NC1SC[CH2:1][O:2][C:3]1=O
product: NC(SC[CH:1]=[O:2])[CH:3]=O
bonds: broken C1–H4, O2–C3; formed C3–H4
barrier: 303 ± 2 kJ/mol
reaction energy: +72 ± 2 kJ/mol

reactant: NC1C(=O)O[CH2:3][CH2:2][S:1]1
product: NC(C(=O)O[CH:3]=[CH2:2])[SH:1]
bonds: broken S1–C2, C3–H4; formed S1–H4
barrier: 355 ± 9 kJ/mol
reaction energy: +51 ± 2 kJ/mol

* * *

reactant: CC(C)(O)/C(=C(/N)C=[NH:2])[CH3:1]
product: CC(C)(O)C(/C(N)=C\[NH2:2])=[CH2:1]
bonds: broken C1–H3; formed N2–H3
barrier: 277 ± 3 kJ/mol
reaction energy: +21 ± 3 kJ/mol

reactant: C/C(=C(\N)C=[NH:1])[C:2](C)(O)[CH3:3]
product: CC(/C(N)=C\[NH:1][CH3:3])=[C:2](/C)O
bonds: broken C2–C3; formed N1–C3
barrier: 307 ± 3 kJ/mol
reaction energy: +26 ± 3 kJ/mol

reactant: CC(O)(/[C:1](C)=[C:2](/N)C=N)[CH3:3]
product: C[C@]1(O)[C@H:1](C)[C@@:2](N)(C=N)[CH2:3]1
bonds: broken C3–H4; formed C1–H4, C2–C3
barrier: 337 ± 9 kJ/mol
reaction energy: +17 ± 3 kJ/mol

* * *

reactant: O=C1N[CH2:1][C:2]1=[S:3]
product: O=C1N[C@H:1]2[C@@H:2]1[S:3]2
bonds: broken C1–H4; formed C1–S3, C2–H4
barrier: 237 ± 2 kJ/mol
reaction energy: +20 ± 2 kJ/mol

reactant: O=[C:1]1[NH:2][CH2:3][C:4]1=S
product: O=[C:1]=[NH:2].S=[C:4]=[CH2:3]
bonds: broken C1–C4, N2–C3
barrier: 260 ± 2 kJ/mol
reaction energy: +26 ± 2 kJ/mol

reactant: S=C1C[NH:2]C1=[O:1]
product: S=C1C[N:2]=C1[OH:1]
bonds: broken N2–H3; formed O1–H3
barrier: 267 ± 2 kJ/mol
reaction energy: +54 ± 2 kJ/mol

reactant: O=[C:1]1[NH:2]C[C:3]1=S
product: O=[C:1]=[N:2]C[CH:3]=S
bonds: broken C1–C3, N2–H4; formed C3–H4
barrier: 376 ± 2 kJ/mol
reaction energy: -33 ± 2 kJ/mol

* * *

reactant: C[S:1][C:2](C)(CSCN)[NH2:3]
product: C[C:2](CSCN)=[NH:3].C[SH:1]
bonds: broken S1–C2, N3–H4; formed S1–H4
barrier: 200 ± 3 kJ/mol
reaction energy: +69 ± 3 kJ/mol

reactant: C[S:1][C:2](N)(CSCN)[CH3:3]
product: C[SH:1].NCSC[C:2](N)=[CH2:3]
bonds: broken S1–C2, C3–H4; formed S1–H4
barrier: 209 ± 3 kJ/mol
reaction energy: +92 ± 3 kJ/mol

reactant: CSC(C)(N)C[S:1][CH2:2][NH2:3]
product: CSC(C)(N)C[SH:1].[CH2:2]=[NH:3]
bonds: broken S1–C2, N3–H4; formed S1–H4
barrier: 221 ± 3 kJ/mol
reaction energy: +96 ± 3 kJ/mol

reactant: CS[C:1](C)([NH2:2])[CH2:3]SCN
product: CS/[C:1](C)=[CH:3]/SCN.[NH3:2]
bonds: broken C1–N2, C3–H4; formed N2–H4
barrier: 294 ± 3 kJ/mol
reaction energy: +72 ± 3 kJ/mol

reactant: CS[C:1](CSCN)([CH3:2])[NH2:3]
product: CS[C:1](CSCN)=[NH:3].[CH4:2]
bonds: broken C1–C2, N3–H4; formed C2–H4
barrier: 357 ± 9 kJ/mol
reaction energy: +50 ± 3 kJ/mol

* * *

reactant: C[C@H]1CCNP1[C@@H:1]([Br:2])[CH2:3]N
product: CC1CCNP1/[CH:1]=[CH:3]/N.[BrH:2]
bonds: broken C1–Br2, C3–H4; formed Br2–H4
barrier: 190 ± 3 kJ/mol
reaction energy: +59 ± 3 kJ/mol

reactant: C[C@@H]1P([C@@H](Br)CN)[NH:3][CH2:2][CH2:1]1
product: C[C@H](P([C@@H](Br)CN)[NH2:3])[CH:1]=[CH2:2]
bonds: broken C1–H4, C2–N3; formed N3–H4
barrier: 332 ± 3 kJ/mol
reaction energy: +44 ± 3 kJ/mol

reactant: C[C@H]1CCNP1[C@@H:1](Br)[CH2:2][NH2:3]
product: CC1CCNP1[CH2:1]Br.[CH2:2]=[NH:3]
bonds: broken C1–C2, N3–H4; formed C1–H4
barrier: 434 ± 3 kJ/mol
reaction energy: +99 ± 3 kJ/mol

* * *

reactant: COC[CH2:1][O:2][CH2:3][F:4]
product: COC[CH2:1][F:4].[O:2]=[CH2:3]
bonds: broken C1–O2, C3–F4; formed C1–F4
barrier: 336 ± 2 kJ/mol
reaction energy: +73 ± 2 kJ/mol

reactant: FCOC[CH2:3][O:2][CH3:1]
product: FCOC[CH:3]=[O:2].[CH4:1]
bonds: broken C1–O2, C3–H4; formed C1–H4
barrier: 373 ± 9 kJ/mol
reaction energy: +3 ± 2 kJ/mol

reactant: COC[CH2:1][O:2][CH2:3]F
product: COC[CH:1]=[O:2].F[CH3:3]
bonds: broken C1–H4, O2–C3; formed C3–H4
barrier: 384 ± 2 kJ/mol
reaction energy: +58 ± 2 kJ/mol

* * *

reactant: [O-]/C(Cl)=C1\[C:1]2=[CH:2][S+:3]12
product: O=C(Cl)C([C:1]#[CH:2])=[S:3]
bonds: broken C1–S3, C2–S3
barrier: 43 ± 9 kJ/mol
reaction energy: -236 ± 2 kJ/mol

reactant: [O-]/C(Cl)=[C:1]1\[C:2]2=C[S+:3]12
product: O=C(Cl)[C:1]#[C:2]C=[S:3]
bonds: broken C1–S3, C2–S3
barrier: 44 ± 9 kJ/mol
reaction energy: -237 ± 2 kJ/mol

reactant: Cl/[C:2](=C1/[C:3]2=C[S+:4]12)[O-:1]
product: Cl[C@@:2]12C3=[S+:4][CH-][C@:3]31[O:1]2
bonds: broken C3–S4; formed O1–C3, C2–C3
barrier: 105 ± 2 kJ/mol
reaction energy: +50 ± 2 kJ/mol

* * *

reactant: BrC(N[SH:3])=[C:2]=CCC[SH:1]
product: BrC(=[NH+]/[S-:3])/[CH:2]=C/CC[SH:1]
bonds: broken S1–H4, S3–H5; formed S1–H5, C2–H4
barrier: 123 ± 3 kJ/mol
reaction energy: -77 ± 3 kJ/mol

reactant: SCCC=C=[C:1]([Br:2])[NH:3]S
product: SCCC=C=[C:1]=[N:3]S.[BrH:2]
bonds: broken C1–Br2, N3–H4; formed Br2–H4
barrier: 152 ± 3 kJ/mol
reaction energy: +81 ± 3 kJ/mol

reactant: SN[C:3](Br)=[C:2]=CCC[SH:1]
product: SN[C:3]1(Br)[S:1]CCC=[CH:2]1
bonds: broken S1–H4; formed S1–C3, C2–H4
barrier: 156 ± 9 kJ/mol
reaction energy: -146 ± 3 kJ/mol

* * *

reactant: C#CC1=C[CH2:1][C:2]1(C)O
product: C#C/C(C=[CH2:1])=[C:2](/C)O
bonds: broken C1–C2
barrier: 123 ± 1 kJ/mol
reaction energy: -62 ± 1 kJ/mol

reactant: C[C:3]1([OH:4])CC=[C:2]1C#[CH:1]
product: C[C:3](CC=[C:2]=C=[CH2:1])=[O:4]
bonds: broken C2–C3, O4–H5; formed C1–H5
barrier: 190 ± 1 kJ/mol
reaction energy: -37 ± 1 kJ/mol

reactant: O[C:3]1([CH3:4])CC=[C:2]1C#[CH:1]
product: O[C:3](CC=[C:2]=C=[CH2:1])=[CH2:4]
bonds: broken C2–C3, C4–H5; formed C1–H5
barrier: 239 ± 1 kJ/mol
reaction energy: +10 ± 1 kJ/mol

reactant: C#C[C:1]1=CC[C:2]1(C)[OH:3]
product: C#C/[CH:1]=C/C[C:2](C)=[O:3]
bonds: broken C1–C2, O3–H4; formed C1–H4
barrier: 265 ± 1 kJ/mol
reaction energy: -71 ± 1 kJ/mol

reactant: C#CC1=CC[C:1]1([CH3:2])[OH:3]
product: C#CC1=CC[C:1]1=[CH2:2].[OH2:3]
bonds: broken C1–O3, C2–H4; formed O3–H4
barrier: 308 ± 1 kJ/mol
reaction energy: +69 ± 1 kJ/mol